Isomers by computed energy, kcal/mol (gas phase, no zero-point energy; best shapes found; machine-learned potential, ±0.6 kcal/mol)

| isomer | energy |
|---|---|
| CC(=[NH2+])c1ccc(Cl)cc1 | 0 |
| C=C([NH3+])c1ccc(Cl)cc1 | 22 |
| C=C(N)C1=C[CH+]C(Cl)=CC1 | 49 |
| CC(=N)C1=C[CH+]C(Cl)=CC1 | 51 |

| isomer | energy |
|---|---|
| CC1=NCC(N)CC1 | 0 |
| C=C1CCC(N)CN1 | 5 |
| C=C(N)CCC(C)=N | 10 |
| C=CCCC(=N)CN | 20 |
| C=C(CCC=N)NC | 21 |
| C=C(CC)NCC=N | 21 |
| C=C1[CH-]CC(N)C[NH2+]1 | 62 |